Isomers, calculated energies in kcal/mol (electronic energies, gas phase; best shapes found; ±0.5 kcal/mol)

C[C@H]1C=C[C@@H](Cl)N1  0.0
CC1CC(Cl)=CN1  2.9
CC1(Cl)[CH-][NH+]=CC1  27.7
C=C(Cl)[CH-]/[NH+]=C\C  36.7
C=C(Cl)[CH-]/[NH+]=C/C  43.0